Calculated relative energies of isomers, kcal/mol (electronic energies, gas phase; best shapes found; ±0.6 kcal/mol)

C=NC(=C)COC(C)(C)S < CC(C)(S)OCC1=NCC1 < CC(C)(S)O/C=C1\CCN1
0.0, 1.7, 6.7

C[C@@H](O)[C@](C)(F)C=O < C[C@@H](O)[C@@H](F)CC=O < C[C@@H](O)[C@@]1(F)C[C@H]1O
0.0, 2.3, 20.5

C/C=C(C)\C=C\C(C)(C)O < C=C/C(C)=C/OC(C)(C)C < C=C(C)CC(O)/C(C)=C\C < C/C=C(/C)C1CC(C)(C)O1
0.0, 6.3, 7.8, 9.7

COC(C)(F)/C=N/O < COC(C)(F)/C=N\O < COC(C)(F)CN=O
0.0, 1.0, 14.3

C[C@@H]1N=C(Br)C[C@H]1F < C[C@H]1C[C@H](F)C(Br)=N1 < C/C=N/C(Br)=C/CF < C[C@@H]1N=C(Br)[C@H]1CF < CC(/C=C/F)/N=C/Br
0.0, 3.0, 23.5, 24.3, 25.7

CNC(N)C(C)C < CN[C@@H](C)[C@@H](C)N < CN[C-](C)C(C)[NH3+]
0.0, 0.8, 69.5

N=C[C@@]1(F)C[C@@H](O)CO1 < CO[C@@]1(F)C=N[C@@H](O)C1 < CO[C@@]1(F)C=CO[C@H]1N < N[C@@H]1CO[C@]1(F)CC=O < COC(F)(C=N)CC=O
0.0, 1.6, 6.7, 9.0, 11.0

C=C(N)C(=C)C(=O)OCF < C=C(N)C(=O)C(=C)OCF < C=C(N)[C@@]12C[C@]1(OCF)O2
0.0, 15.2, 71.8

CC1=C(Cl)CCC1=O < C=C(CCl)C(C)=C=O < CC(=C=O)C1(Cl)CC1
0.0, 29.6, 39.5

C/N=C(\F)C1CC1(C)C < CN=C=CC(F)C(C)C < CN=C=CC(C)(C)CF
0.0, 11.0, 11.9